Computed barriers for different R in [R]c1ccccn1 with hydroxyborane (addition) (electronic energies, gas phase; relative to separate molecules; lowest routes found; ±0.03 eV)

R = cyanomethyl: BO.N#CCc1ccccn1 → N#CCC1(BO)C=CCC=N1

| R | barrier (eV) | reaction energy (eV) |
|---|---|---|
| cyanomethyl | 1.89 | -0.07 |
| chloromethyl | 1.88 | -0.10 |
| trifluoromethoxy | 2.14 | 0.09 |
| aminomethyl | 2.05 | 0.07 |
| ethynyl | 1.86 | 0.03 |
| methoxymethyl | 1.95 | -0.02 |
| 2-thienyl | 1.95 | 0.13 |
| bromo | 1.87 | -0.25 |
| H | 1.80 | -0.10 |
| trimethylsilyl | 1.78 | -0.34 |
| dimethylphosphino | 1.86 | -0.23 |